Loss of water, calculated reaction energy (gas phase, no zero-point energy; products apart, ions in contact; closed-shell steps only; machine-learned potential)

reaction energy in kcal/mol
C[SiH2]CCN(O)Br>>C[SiH2]C/C=N/Br.O  -27.7 ± 0.5
C=NC(N)(O)C(C)(C)S>>C=NC(=N)C(C)(C)S.O  +14.1 ± 0.6
CC(CC(=O)O)OO>>CC1CC(=O)OO1.O  +6.3 ± 0.3
C/C(O)=[NH+]/C(C)(O)C(C)(C)O>>CC(=O)/[NH+]=C(\C)C(C)(C)O.O  +8.7 ± 0.8
NNC1(O)CCN1>>N/N=C1/CCN1.O  +6.7 ± 0.5
CN[C@H](C)N(O)[C@@H](C)N=O>>CNC(C)/N=C(\C)N=O.O  -25.6 ± 0.7